Calculated reactions (electronic energies, gas phase; closed-shell steps only; ±1.6 kJ/mol)

reaction, barrier (kJ/mol)
C/C=C1/C(=O)CCC1O>>C=CC1=CCCC1=O.O  240
C/C=C1/C(=O)CCC1O>>CC=C=C(O)CCC=O  280
C/C=C1/C(=O)CCC1O>>C/C=C1\C=CCC1=O.O  288
C/C=C1/C(=O)CCC1O>>CC[C@@]12O[C@@H]1CCC2=O  305
C/C=C1/C(=O)CCC1O>>C/C=C1/C(O)=CCC1O  318
C/C=C1/C(=O)CCC1O>>C/C=C/C(=O)CCC=O  362